Isomers by computed energy, kcal/mol (gas phase, electronic energies; best shapes found; from a machine-learned potential, ±0.6 kcal/mol)

CC1=NN=CCOC1 < CC1=COCCN=N1 < CC1=NN2CC2OC1 < C[C@@H]1[C@H]2OCC=NN12
0.0, 5.8, 12.7, 14.4

---

C[C@H](C=N)[C@@H](C)N < C/C(=C\N)C(C)N < C[C@@H]1N[C@]1(C)CN < C[C@@H](N)[C@@H](C)[C]N
0.0, 2.2, 13.9, 34.1

---

CC#Cc1cc(Cl)n[nH]1 < CC#CC1C=C(Cl)N=N1 < C=C=C=C1CC(Cl)=NN1 < C=C=C=C1C=C(Cl)[N-][NH2+]1
0.0, 33.9, 35.1, 63.9

---

Clc1cc[nH]n1 < Clc1ccn[nH]1 < ClC1=CCN=N1
0.0, 1.3, 27.1

---

CN1CCCNC1 < CC1CNCN1C < C=NCNCCC < C=NCCCNC < C=NCN(C)CC < CN1C[CH-]C[NH2+]C1
0.0, 2.9, 13.1, 16.4, 19.4, 72.1

---

CC(=O)c1ccn[nH]1 < O=CCc1ccn[nH]1 < O=C/C=C1\CC=NN1 < c1cc(C2CO2)n[nH]1 < c1cc(C2CO2)[nH]n1 < OC/C=C1/C=CN=N1 < C1=C[C@@H]([C@H]2CO2)N=N1
0.0, 9.5, 25.9, 31.8, 31.9, 41.6, 61.7